Reactions found by calculation (electronic energies, gas phase; reactants and products apart; from a machine-learned potential)

reactant: CCN[C:1](C)([S:2]C)[CH:3](C)C
product: CCN[C:1](C)=[C:3](C)C.C[SH:2]
bonds: broken C1–S2, C3–H4; formed S2–H4
barrier: 43.4 ± 0.7 kcal/mol
reaction energy: 21.1 ± 0.7 kcal/mol

reactant: CC[NH:1]C(C)(C(C)C)[S:2][CH3:3]
product: CC[NH+:1](C(C)(C(C)C)[S-:2])[CH3:3]
bonds: broken S2–C3; formed N1–C3
barrier: 74.1 ± 0.7 kcal/mol
reaction energy: 24.2 ± 0.7 kcal/mol

reactant: CC[NH:1][C:2](SC)(C(C)C)[CH3:3]
product: CC/[N:1]=[C:2](\SC)C(C)C.[CH4:3]
bonds: broken N1–H4, C2–C3; formed C3–H4
barrier: 83.6 ± 2.1 kcal/mol
reaction energy: 10.1 ± 0.7 kcal/mol

reactant: CC(C)[C:3](C)([NH:2][CH2:1]C)[S:4]C
product: CC(C)[C-:3](C)[SH+:4]C.C[CH:1]=[NH:2]
bonds: broken C1–H5, N2–C3; formed S4–H5
barrier: 83.7 ± 0.7 kcal/mol
reaction energy: 75.4 ± 0.7 kcal/mol

reactant: CC[NH:1][C:2](SC)(C(C)C)[CH3:3]
product: CC/[N:1]=[C:2](/SC)C(C)C.[CH4:3]
bonds: broken N1–H4, C2–C3; formed C3–H4
barrier: 106.4 ± 0.7 kcal/mol
reaction energy: 10.3 ± 0.7 kcal/mol

---

reactant: C#C[NH:1][C:2](N)(C(F)=S)[Cl:3]
product: C#C/[N:1]=[C:2](/N)C(F)=S.[ClH:3]
bonds: broken N1–H4, C2–Cl3; formed Cl3–H4
barrier: 22.1 ± 0.7 kcal/mol
reaction energy: 3.3 ± 0.6 kcal/mol

reactant: C#CN[C:1](C(F)=S)([NH2:2])[Cl:3]
product: C#CN[C:1](C(F)=S)=[NH:2].[ClH:3]
bonds: broken C1–Cl3, N2–H4; formed Cl3–H4
barrier: 22.4 ± 0.7 kcal/mol
reaction energy: 4.8 ± 0.6 kcal/mol

reactant: N[C:3](Cl)(C(F)=[S:4])[NH:2]C#[CH:1]
product: N/[C:3](Cl)=C(/F)[S:4][CH:1]=C=[NH:2]
bonds: broken N2–C3; formed C1–S4
barrier: 23.9 ± 0.6 kcal/mol
reaction energy: -8.8 ± 0.6 kcal/mol

---

reactant: B1CN=NC1=[C:2]=C[OH:1]
product: B1CN=N/C1=[CH:2]/C=[O:1]
bonds: broken O1–H3; formed C2–H3
barrier: 49.9 ± 0.6 kcal/mol
reaction energy: -22.7 ± 0.6 kcal/mol

reactant: OC=C=C1B[CH2:1][N:2]=N1
product: OC=C=C1[BH-]=[CH:1][NH+:2]=N1
bonds: broken C1–H3; formed N2–H3
barrier: 50.9 ± 0.6 kcal/mol
reaction energy: -4.3 ± 0.6 kcal/mol

reactant: OC=[C:1]=C1B[CH2:2]N=N1
product: O/C=[CH:1]\C1=NN=[CH:2]B1
bonds: broken C2–H3; formed C1–H3
barrier: 67.9 ± 0.6 kcal/mol
reaction energy: -18.7 ± 0.6 kcal/mol

reactant: OC=[C:1]=C1B[CH2:2]N=N1
product: O/C=[CH:1]/C1=NN=[CH:2]B1
bonds: broken C2–H3; formed C1–H3
barrier: 68.7 ± 0.7 kcal/mol
reaction energy: -10.6 ± 0.6 kcal/mol

---

reactant: C[CH:1](C)/N=C(/Br)C#[C:2]S
product: C[C:1](C)=NC(Br)=C=[CH:2]S
bonds: broken C1–H3; formed C2–H3
barrier: 40.3 ± 0.6 kcal/mol
reaction energy: -1.1 ± 0.6 kcal/mol

reactant: C[CH:1](/N=C(/Br)C#[C:3]S)[CH3:2]
product: C/[CH:1]=N/C(Br)=C=[C:3](S)[CH3:2]
bonds: broken C1–C2; formed C2–C3
barrier: 72.5 ± 0.7 kcal/mol
reaction energy: -3.5 ± 0.6 kcal/mol

---

reactant: C[C:1]1=[C:2]=NCC1=[C:3](C)C
product: C[C:1]1=C(C[N+]#[C-:2])[C:3]1(C)C
bonds: broken C1–C2; formed C1–C3
barrier: 32.2 ± 2.1 kcal/mol
reaction energy: -8.0 ± 2.1 kcal/mol

---

reactant: CO[C@@H](C)[C@@:1](CO)([NH2:2])[NH:3]S
product: COC(C)/[C:1](CO)=[N:3]/S.[NH3:2]
bonds: broken C1–N2, N3–H4; formed N2–H4
barrier: 43.6 ± 0.7 kcal/mol
reaction energy: 12.2 ± 0.7 kcal/mol

reactant: C[C@@H]([C@](CO)(NS)[NH2:3])[O:2][CH3:1]
product: C[C@@H]([C@](CO)(NS)[NH:3][CH3:1])[OH:2]
bonds: broken C1–O2, N3–H4; formed C1–N3, O2–H4
barrier: 80.6 ± 0.7 kcal/mol
reaction energy: -0.5 ± 0.7 kcal/mol

---

reactant: C/C=C/[SH:3].C1N[CH2:1][SiH2:2]1
product: C/C=C/[S:3][SiH2:2]CN[CH3:1]
bonds: broken C1–Si2, S3–H4; formed C1–H4, Si2–S3
barrier: 39.2 ± 0.6 kcal/mol
reaction energy: -42.4 ± 0.6 kcal/mol

reactant: C/[CH:2]=[CH:3]/S.C1NC[SiH2:1]1
product: C[CH2:2][CH:3](S)[SiH:1]1CNC1
bonds: broken Si1–H4; formed Si1–C3, H4–C2
barrier: 41.5 ± 0.6 kcal/mol
reaction energy: -31.6 ± 0.6 kcal/mol

reactant: C/[CH:3]=[CH:4]/S.C1N[CH2:1][SiH2:2]1
product: C[C@H:3]1[SiH2:2]CN[CH2:1][C@@H:4]1S
bonds: broken C1–Si2; formed C1–C4, Si2–C3
barrier: 53.8 ± 0.6 kcal/mol
reaction energy: -46.4 ± 0.6 kcal/mol

reactant: C1N[CH2:1][SiH2:2]1.S/C=C/[CH3:3]
product: S/C=C/[CH2:3][SiH2:2]CN[CH3:1]
bonds: broken C1–Si2, C3–H4; formed C1–H4, Si2–C3
barrier: 63.7 ± 0.6 kcal/mol
reaction energy: -27.6 ± 0.6 kcal/mol

---

reactant: C[CH:2](C=[CH2:1])[CH2:3]C(CN)=[CH2:4]
product: C/[CH:2]=C/[CH2:1][CH2:4]C(CN)=[CH2:3]
bonds: broken C2–C3; formed C1–C4
barrier: 34.7 ± 0.7 kcal/mol
reaction energy: -1.3 ± 0.6 kcal/mol

reactant: CC(CC(=[CH2:3])[CH2:4]N)[CH:2]=[CH2:1]
product: CC1C/C(=[CH:4]\N)[CH2:3][CH2:1][CH2:2]1
bonds: broken C4–H5; formed C1–C3, C2–H5
barrier: 49.0 ± 0.6 kcal/mol
reaction energy: -27.2 ± 0.6 kcal/mol

reactant: CC(CC(=[CH2:3])[CH2:4]N)[CH:2]=[CH2:1]
product: C[C@@H]1CC(=[CH:4]N)[CH2:3][C@H:2]1[CH3:1]
bonds: broken C4–H5; formed C1–H5, C2–C3
barrier: 49.3 ± 0.7 kcal/mol
reaction energy: -24.1 ± 0.6 kcal/mol

reactant: C=C(CC(C)[CH:2]=[CH2:1])C[NH2:3]
product: C=C1CC(C)[CH2:2][CH2:1][NH:3]C1
bonds: broken N3–H4; formed C1–N3, C2–H4
barrier: 63.1 ± 0.6 kcal/mol
reaction energy: -12.8 ± 0.6 kcal/mol

reactant: C=C(CC(C)[CH:2]=[CH2:1])[CH2:3]N
product: C=C1C[C@@H](C)[C@H:2]([CH3:1])[C@H:3]1N
bonds: broken C3–H4; formed C1–H4, C2–C3
barrier: 83.1 ± 0.7 kcal/mol
reaction energy: -21.1 ± 0.6 kcal/mol